Calculated reactions (gas phase, no zero-point energy; relative to separate molecules; closed-shell steps only; ±4 kJ/mol)

reactant: C=N[Si](C)(C)Cl.N=C1N=CCP1
product: C[Si](C)(Cl)/N=C/NC1=NCCP1
barrier: 280 kJ/mol


reactant: C=C(CF)ON.CC1CN(N)C1
product: CC1(C(C)(CF)ON)CN(N)C1
barrier: 378 kJ/mol